Calculated reactions (gas phase, electronic energies; products apart; from a machine-learned potential)

reactant: C[C:2](O)(C=[CH2:1])[SiH2:3][OH:4]
product: C/[C:2](O)=C/[CH3:1].[SiH2:3]=[O:4]
bonds: broken C2–Si3, O4–H5; formed C1–H5
reaction energy: +150 ± 2 kJ/mol
barrier: 164 ± 2 kJ/mol

reactant: CC([SiH2]O)([CH:2]=[CH2:1])[OH:3]
product: C[C@@]1([SiH2]O)[C@@H:2]([CH3:1])[O:3]1
bonds: broken O3–H4; formed C1–H4, C2–O3
reaction energy: +28 ± 2 kJ/mol
barrier: 283 ± 2 kJ/mol

reactant: C=[CH:1][C:2](C)([SiH2]O)[OH:3]
product: C=[C:1]=[C:2](C)[SiH2]O.[OH2:3]
bonds: broken C1–H4, C2–O3; formed O3–H4
reaction energy: +73 ± 2 kJ/mol
barrier: 302 ± 2 kJ/mol

reactant: CC(O)([SiH2][OH:3])[CH:2]=[CH2:1]
product: CC1(O)[SiH2][O:3][CH2:1][CH2:2]1
bonds: broken O3–H4; formed C1–O3, C2–H4
reaction energy: -12 ± 2 kJ/mol
barrier: 323 ± 2 kJ/mol

reactant: O=[C:3]1N=[CH:4]C=C(Cl)[C:2]1(F)N=[O:1]
product: O=[C:3]=N[CH:4]1C=C(Cl)[C:2](F)=N[O:1]1
bonds: broken C2–C3; formed O1–C4
reaction energy: -98 ± 3 kJ/mol
barrier: 90 ± 3 kJ/mol

reactant: O=N[C:1]1(F)C(Cl)=CC=N[C:2]1=O
product: O=N/[C:1](F)=C(Cl)\C=C/N=[C:2]=O
bonds: broken C1–C2
reaction energy: -3 ± 3 kJ/mol
barrier: 97 ± 4 kJ/mol

reactant: O=NC1(F)C(=O)[N:1]=CC=[C:2]1Cl
product: O=N[C@@]1(F)C(=O)[N:1]2C=C[C@@:2]12Cl
bonds: formed N1–C2
reaction energy: +173 ± 3 kJ/mol
barrier: 287 ± 3 kJ/mol

reactant: CO[C:1]1(C)N=CN=C[NH:2]1
product: CO/[C:1](C)=N/C=N\C=[NH:2]
bonds: broken C1–N2
reaction energy: +59 ± 3 kJ/mol
barrier: 95 ± 3 kJ/mol

reactant: CO[C:1]1(C)N=CN=C[NH:2]1
product: CO/[C:1](C)=N\C=N/C=[NH:2]
bonds: broken C1–N2
reaction energy: +76 ± 3 kJ/mol
barrier: 122 ± 3 kJ/mol

reactant: C[O:1][C:2]1(C)N=CN=[CH:3]N1
product: C[O:1][CH:3]1N=CN=[C:2](C)N1
bonds: broken O1–C2; formed O1–C3
reaction energy: -4 ± 3 kJ/mol
barrier: 192 ± 3 kJ/mol

reactant: C[O:1][C:2]1(C)N=CN=C[NH:3]1
product: C[OH:1].C[c:2]1ncnc[n:3]1
bonds: broken O1–C2, N3–H4; formed O1–H4
reaction energy: +4 ± 3 kJ/mol
barrier: 196 ± 3 kJ/mol

reactant: C[C:3]1([O:2][CH3:1])N=[CH:4]N=CN1
product: C[C:3]1=N[CH2:4]N=CN1.[CH2:1]=[O:2]
bonds: broken C1–H5, O2–C3; formed C4–H5
reaction energy: +71 ± 3 kJ/mol
barrier: 197 ± 3 kJ/mol

reactant: CO[C:1]1([CH3:2])N=CN=[CH:3]N1
product: CO[C:1]1=NC=N[CH:3]([CH3:2])N1
bonds: broken C1–C2; formed C2–C3
reaction energy: -22 ± 3 kJ/mol
barrier: 281 ± 3 kJ/mol

reactant: O=NOC[N:1]1[CH2:2][C:3]1=O
product: O=NOC[N:1]=[CH2:2].[O+]#[C-:3]
bonds: broken N1–C3, C2–C3
reaction energy: -61 ± 2 kJ/mol
barrier: 129 ± 2 kJ/mol

reactant: O=C1CN1[CH2:3][O:2][N:1]=O
product: O=C1CN1[CH:3]=[O:2].O=[NH:1]
bonds: broken N1–O2, C3–H4; formed N1–H4
reaction energy: +16 ± 9 kJ/mol
barrier: 157 ± 2 kJ/mol

reactant: O=C1C[N:4]1[CH2:3][O:2][N:1]=O
product: O=C1C[N:4]1[N:1]=O.[O:2]=[CH2:3]
bonds: broken N1–O2, C3–N4; formed N1–N4
reaction energy: +75 ± 2 kJ/mol
barrier: 162 ± 3 kJ/mol

reactant: O=NOC[N:1]1C(=[O:3])[CH2:2]1
product: O=NOC/[N:1]=C1\[CH2:2][O:3]1
bonds: broken N1–C2; formed C2–O3
reaction energy: +27 ± 2 kJ/mol
barrier: 183 ± 9 kJ/mol